Calculated reactions, lowest barriers found (gas phase, electronic energies; reactants and products apart; closed-shell steps only; machine-learned potential)

From C[C@@]1(C=C=O)C(=O)[C@]1(C)N=O
* CC1=CC(=O)O/C1=C(/C)N=O, barrier 32 ± 3 kJ/mol; ΔE = -220 ± 3 kJ/mol
* CC1=CC(=O)C(=O)C1(C)N=O, barrier 149 ± 3 kJ/mol; ΔE = -186 ± 4 kJ/mol

From C=C=C(C)C(=O)/C=N\O
* C=CC1(C)ON=CC1=O, barrier 244 ± 3 kJ/mol; ΔE = -107 ± 3 kJ/mol
* C=C=CC.O=C=CN=O, barrier 257 ± 3 kJ/mol; ΔE = 166 ± 3 kJ/mol

From C=C1CCC=N1.CCN(C)O
* C=C1CCCN1CN(O)CC, barrier 248 ± 9 kJ/mol; ΔE = -62 ± 3 kJ/mol